[R]NC(=O)N[Si](C)(C)C: calculated barriers for 5 substituents R (electronic energies, gas phase; products apart; closed-shell steps only; lowest routes found; from a machine-learned potential, ±0.8 kcal/mol)

R = difluoromethyl: C[Si](C)(C)NC(=O)NC(F)F → C[Si](C)(C)N=C=O.NC(F)F

| R | barrier relative to R = H (kcal/mol) | reaction energy (kcal/mol) |
|---|---|---|
| 4-chlorophenyl | +1.1 | +11.5 |
| hydroxy | -3.0 | +11.7 |
| methoxymethyl | +1.8 | +14.4 |
| difluoromethyl | +3.9 | +10.6 |
| H | 0.0 | +11.1 |
(R = H: 52.0 kcal/mol)